Easiest reactions found, calculated (electronic energies, gas phase; relative to the pair in contact; products in contact)

C=CS(C)=O.[OH-]

| product | barrier (kJ/mol) | reaction energy (kJ/mol) | kind |
|---|---|---|---|
| C=C=S(C)[O-].O | 15 ± 2 | -8 ± 2 | hydrogen transfer between molecules |
| C=CS(=C)[O-].O | 17 ± 2 | -9 ± 2 | hydrogen transfer between molecules |
| O.[CH-]=CS(C)=O | 60 ± 2 | +45 ± 2 | hydrogen transfer between molecules |
| C=CO.CS[O-] | 75 ± 2 | -81 ± 2 | substitution at carbon |


C#CC=C.[OH-]

| product | barrier (kJ/mol) | reaction energy (kJ/mol) | kind |
|---|---|---|---|
| O.[CH-]=C=C=C | 5 ± 1 | -14 ± 1 | hydrogen transfer between molecules |
| C#CC=[CH-].O | 27 ± 1 | +15 ± 1 | hydrogen transfer between molecules |
| [CH-]=C(O)C=C | 51 ± 1 | -57 ± 1 | addition |
| C=C/[C-]=C\O | 58 ± 1 | -62 ± 1 | addition |